Isomers, calculated energies in eV (gas phase, no zero-point energy; best shapes found; from a machine-learned potential, ±0.02 eV)

| isomer | energy |
|---|---|
| CC(O)C(=O)C(O)=S | 0.00 |
| CC(O)SC(O)=C=O | 1.04 |
| CC(O)[SH+]C([O-])=C=O | 2.71 |